Calculated barriers (gas phase, no zero-point energy; relative to separate molecules; closed-shell steps only; ±0.6 kcal/mol)

Start: C1=NC2CC=C(C1)O2

| product | barrier (kcal/mol) |
|---|---|
| O=C1C[C@H]2N=CC[C@@H]12 | 36.0 |
| C=C[C@]12C[C@H]1N=CO2 | 36.2 |
| C1=C[C@]23C[C@H]2N[C@H]1O3 | 54.5 |

Start: C/C(S)=N\C#N.C[C@]12CN1[C@H]2F

| product | barrier (kcal/mol) |
|---|---|
| C[C@](S)(N=C=N)[C@@]1(F)N2C[C@@]21C | 71.7 |
| C[C@H](S)N=C=N[C@@]1(F)N2C[C@@]21C | 79.5 |

Start: CC(=O)C(=O)/C=C(/C)N

| product | barrier (kcal/mol) |
|---|---|
| CC(=N)/C=C(\O)C(C)=O | 8.9 |
| CC(=N)[C@H]1C(=O)[C@@]1(C)O | 50.2 |
| C.CC1=CC(=O)C(=O)N1 | 82.8 |